Computed reactant, transition state and product (electronic energies, gas phase; from a machine-learned potential, ±0.7 kcal/mol)

C=C(C)[C@H]1O/C(=N\C)[C@H]1CC → C=C(C)/C=C\CC.CN=C=O (retro-[2+2] cycloaddition)

Reactant (Å):
C 0.96 2.77 -1.28
C 0.31 1.61 -1.25
C 0.45 0.56 -2.31
C -0.60 1.31 -0.09
O -1.63 0.33 -0.42
C -1.15 -0.55 0.53
N -1.51 -1.72 0.81
C -2.61 -2.27 0.02
C -0.07 0.38 1.03
C 1.36 -0.12 1.02
C 1.62 -1.09 2.17
H 0.81 3.52 -0.51
H 1.66 3.00 -2.07
H -0.49 0.46 -2.86
H 1.24 0.84 -3.01
H 0.68 -0.41 -1.89
H -1.06 2.22 0.28
H -2.22 -2.73 -0.88
H -3.34 -1.51 -0.27
H -3.11 -3.04 0.61
H -0.32 0.77 2.02
H 1.57 -0.61 0.07
H 2.03 0.74 1.09
H 1.46 -0.59 3.13
H 0.93 -1.93 2.11
H 2.64 -1.46 2.14

Transition state (Å), 47.7 kcal/mol above it:
C 0.72 3.02 -1.52
C 0.62 1.74 -1.08
C 1.16 0.59 -1.87
C -0.04 1.57 0.18
O -2.22 0.75 0.03
C -1.45 -0.20 0.35
N -1.46 -1.46 0.29
C -2.51 -2.10 -0.49
C -0.03 0.41 1.02
C 1.13 -0.57 1.04
C 1.10 -1.41 2.31
H 0.29 3.84 -0.96
H 1.26 3.26 -2.42
H 0.41 -0.20 -1.95
H 1.43 0.91 -2.87
H 2.04 0.16 -1.39
H -0.58 2.43 0.53
H -2.14 -2.38 -1.48
H -3.38 -1.44 -0.62
H -2.82 -3.01 0.02
H -0.36 0.67 2.03
H 1.06 -1.23 0.17
H 2.08 -0.02 0.98
H 1.20 -0.78 3.19
H 0.16 -1.95 2.36
H 1.91 -2.13 2.31

Product (Å), at -4.2 kcal/mol:
C 0.35 2.82 -1.48
C 0.72 1.73 -0.79
C 1.50 0.64 -1.46
C 0.38 1.67 0.63
O -2.81 1.31 -0.24
C -2.34 0.28 -0.52
N -1.74 -0.72 -0.79
C -2.10 -2.04 -1.24
C 0.55 0.68 1.53
C 1.12 -0.70 1.36
C 0.54 -1.67 2.39
H -0.20 3.62 -1.02
H 0.60 2.93 -2.53
H 0.90 -0.27 -1.54
H 1.78 0.94 -2.47
H 2.41 0.40 -0.91
H -0.08 2.58 1.01
H -1.47 -2.31 -2.09
H -3.14 -2.10 -1.54
H -1.92 -2.76 -0.44
H 0.23 0.91 2.54
H 0.92 -1.08 0.36
H 2.20 -0.66 1.48
H 0.71 -1.31 3.40
H -0.54 -1.77 2.25
H 0.99 -2.65 2.29

Bond lengths, start to saddle to product (Å; atoms in order): C4-O5 1.47, 2.33, 3.33; C6-C9 1.51, 1.68, 3.56


C=C1B/C(=C\N)C(O)C=C1 → C=C1B[C@@H](C=N)[C@H](O)C=C1 ([1,3] hydrogen shift)

Reactant (Å):
C -1.85 1.23 -2.12
C -0.83 0.84 -1.33
B -1.00 -0.24 -0.23
C 0.22 -0.64 0.57
C 0.18 -1.56 1.58
N -0.89 -2.26 1.99
C 1.57 -0.02 0.30
O 2.18 0.49 1.50
C 1.56 1.06 -0.75
C 0.49 1.45 -1.46
H -2.84 0.79 -2.01
H -1.73 2.00 -2.88
H -2.08 -0.73 -0.04
H 1.09 -1.78 2.13
H -1.79 -2.10 1.57
H -0.83 -2.87 2.78
H 2.28 -0.79 -0.02
H 1.61 1.19 1.82
H 2.51 1.56 -0.90
H 0.61 2.25 -2.18

Transition state (Å), 50.8 kcal/mol above it:
C -1.88 0.90 -2.18
C -0.87 0.62 -1.35
B -0.89 -0.60 -0.38
C 0.31 -0.78 0.50
C 0.28 -1.80 1.53
N -0.76 -1.60 2.27
C 1.56 0.04 0.34
O 2.07 0.48 1.61
C 1.41 1.21 -0.58
C 0.32 1.48 -1.33
H -2.77 0.28 -2.21
H -1.85 1.75 -2.86
H -1.82 -1.35 -0.35
H 0.98 -2.61 1.66
H -0.96 -0.57 1.37
H -1.07 -2.33 2.91
H 2.36 -0.60 -0.03
H 1.44 1.11 1.97
H 2.26 1.87 -0.62
H 0.32 2.36 -1.96

Product (Å), at +11.1 kcal/mol:
C -1.71 0.63 -2.52
C -0.83 0.54 -1.50
B -1.01 -0.52 -0.40
C -0.03 -0.44 0.83
C 0.05 -1.66 1.69
N -0.71 -1.81 2.70
C 1.35 0.11 0.47
O 2.11 0.44 1.63
C 1.29 1.27 -0.49
C 0.31 1.46 -1.38
H -2.55 -0.05 -2.59
H -1.62 1.39 -3.29
H -1.91 -1.30 -0.43
H 0.80 -2.40 1.40
H -0.56 0.33 1.41
H -0.53 -2.71 3.14
H 1.94 -0.69 0.00
H 1.59 1.06 2.15
H 2.13 1.95 -0.44
H 0.36 2.30 -2.06

Changing bonds at start, saddle and product (Å; atoms numbered as listed): N6-H15 1.00, 1.38, 2.50; C4-H15 2.68, 1.56, 1.11


C[Si](C)(Cl)CCl → CC[Si](C)(Cl)Cl

Reactant (Å):
C -1.43 -1.05 -0.16
Si -0.12 0.13 0.42
C -0.06 1.69 -0.58
Cl -0.51 0.62 2.38
C 1.57 -0.67 0.38
Cl 1.55 -2.28 1.15
H -1.46 -1.93 0.48
H -2.41 -0.57 -0.15
H -1.22 -1.38 -1.18
H 0.13 1.46 -1.63
H 0.73 2.35 -0.22
H -1.01 2.23 -0.51
H 2.31 -0.07 0.90
H 1.91 -0.81 -0.65

Transition state (Å), 64.2 kcal/mol above it:
C -1.43 -1.10 -0.22
Si -0.04 -0.25 0.64
C 0.06 1.49 -0.47
Cl -0.48 0.54 2.47
C 1.64 -0.16 0.12
Cl 1.06 -2.23 1.40
H -1.83 -1.89 0.41
H -2.22 -0.39 -0.47
H -1.06 -1.55 -1.14
H -0.03 1.29 -1.53
H 0.85 2.22 -0.29
H -0.87 1.92 -0.08
H 2.39 0.36 0.69
H 1.95 -0.50 -0.87

Product (Å), at -30.5 kcal/mol:
C -1.44 -1.29 -0.25
Si -0.07 -0.75 0.86
C 0.58 1.62 -0.55
Cl -0.89 0.25 2.44
C 1.18 0.34 0.04
Cl 0.89 -2.41 1.59
H -2.12 -1.95 0.28
H -2.00 -0.43 -0.60
H -1.05 -1.83 -1.11
H -0.15 1.40 -1.32
H 1.35 2.24 -1.00
H 0.09 2.21 0.22
H 1.95 0.58 0.78
H 1.68 -0.25 -0.73

Bond lengths, start to saddle to product (Å; atoms in order): Si2-C3 1.85, 2.06, 2.83; C5-Cl6 1.79, 2.50, 3.17; Si2-Cl6 3.03, 2.39, 2.05; C3-C5 3.02, 2.36, 1.53